Calculated reaction energies (electronic energies, gas phase; products apart; closed-shell steps only)

reaction, reaction energy (kcal/mol)
C=CC(COC)[Se]C>>C=CC(=C)[Se]C.CO  +13.6 ± 0.6
C=CC(COC)[Se]C>>C[Se][C@@H]1COC[C@H]1C  -19.4 ± 0.6
C=CC(COC)[Se]C>>C[Se]C1CCCOC1  -22.3 ± 0.6
C=CC([Se]C)c1cccs1>>C[Se][C@@H]1[C@H]2C[C@@H]3C=C[C@@]21S3  +52.6 ± 0.7
C=CC([Se]C)c1cccs1>>C[Se][C@@H]1C=C[C@@]12C=CCS2  +26.8 ± 0.7
C=CC([Se]C)c1cccs1>>C=CC1C=C/C(=C/[Se]C)S1  +14.3 ± 0.7
C=CC([Se]C)c1cccs1>>C=C[C@@H]1[Se]C[C@H]2C=CS[C@@H]21  +5.5 ± 0.7
C=CC([Se]C)c1cccs1>>C[Se]C1CCc2ccsc21  -14.9 ± 0.7
C=CC(Br)[Se]C>>C[Se]/C=C/CBr  -0.9 ± 0.4
C=CC(Br)[Se]C>>C[Se]C/C=C\Br  -2.0 ± 0.4
C=CC(Br)[Se]C>>Br.C=C=C[Se]C  +30.9 ± 0.5
C=CC(Br)[Se]C>>C[Se][C@@H]1C[C@H]1Br  +6.9 ± 0.4
C=CC(Br)[Se]C>>C=C(Br)C[Se]C  -1.9 ± 0.4
C=CC(O)[Se]C>>C=CC=O.C[SeH]  +12.3 ± 0.4
C=CC(O)[Se]C>>C[Se]C/C=C\O  -3.5 ± 0.4
C=CC(O)[Se]C>>C[Se][C@@H]1C[C@H]1O  +8.7 ± 0.4
C=CC(O)[Se]C>>C=C=C[Se]C.O  +25.2 ± 0.4
C=CC(O)[Se]C>>C=CC(=O)[Se]C.[H][H]  +23.2 ± 0.4
C=CC([Se]C)c1ccc(Cl)cc1>>C=C[C@@H]1[Se]C[C@H]2C=C(Cl)CC=C21  +13.1 ± 0.8
C=CC([Se]C)c1ccc(Cl)cc1>>C=C/C([Se]C)=C1/C=CC(Cl)=CC1  +27.0 ± 0.8
C=CC[Se]C>>C=CCC[SeH]  +1.2 ± 0.4
C=CC[Se]C>>CC1C[Se]C1  -4.7 ± 0.3
C=CC[Se]C>>C#C.C[Se]C  +39.5 ± 0.4